Isomers, calculated energies in kcal/mol (gas phase, no zero-point energy; best shapes found; machine-learned potential, ±0.7 kcal/mol)

isomer,energy
C/C=N/C1=CC(CO)C1,0.0
C/C=N\C1=CC(CO)C1,4.3
CC/N=C1\C[C@@H]2CO[C@H]12,14.3

isomer,energy
C=S=NC(=N)ON,0.0
NOC1(CS)N=N1,12.9
NO[C-]1CSN=[NH+]1,22.3
NOC12CSN1N2,26.5
NOC1(C[S-])N=[NH+]1,53.4

isomer,energy
C#CCC/N=C(/CBr)OC,0.0
C=C=CC(CBr)(N=C)OC,8.6
COC1(CBr)C=C2CCN21,30.1

isomer,energy
CC(N)(F)CCC(=O)CO,0.0
C[C@@]1(F)CC[C@@H](CO)ON1,40.8
CCC(CO)O/N=C(/C)F,48.2
CC1(F)CCC(CO)[NH+]1[O-],49.4
CC(F)(C/C=C\CO)[NH2+][O-],64.5